Lowest calculated barriers found (gas phase, electronic energies; products apart; closed-shell steps only; from a machine-learned potential)

**CC(=O)CSC(=O)Cc1ccc(F)cc1**

| product | reaction energy (kcal/mol) | barrier (kcal/mol) | kind |
|---|---|---|---|
| CC1(O)CS/C(=C/c2ccc(F)cc2)O1 | +6.3 ± 1.1 | 48.5 ± 1.1 |  |
| C=C1CSC(O)(Cc2ccc(F)cc2)O1 | +14.8 ± 1.1 | 53.5 ± 1.1 |  |

---

**C=CCC(=O)SCCC#N**

| product | reaction energy (kcal/mol) | barrier (kcal/mol) | kind |
|---|---|---|---|
| C=CC#N.C=CCC(O)=S | +28.4 ± 0.7 | 52.0 ± 0.7 |  |
| C=CCC1(O)N=C=CCS1 | +51.2 ± 0.7 | 65.2 ± 0.7 |  |
| C=C/C=C(\O)SCCC#N | +15.4 ± 0.7 | 71.2 ± 0.7 | [1,3] hydrogen shift |
| C=CC(C=O)SCCC#N | +13.5 ± 0.7 | 77.6 ± 0.7 |  |
| C=CCC(=O)SCC=C=N | +26.5 ± 0.7 | 92.3 ± 0.7 |  |

---

**CC(=O)SCC1CCC1**

| product | reaction energy (kcal/mol) | barrier (kcal/mol) | kind |
|---|---|---|---|
| C=C1CCC1.CC(O)=S | +28.9 ± 0.6 | 57.4 ± 0.6 |  |
| CC(=S)OCC1CCC1 | +12.5 ± 0.6 | 59.8 ± 0.6 | [1,3] shift of a group |
| C=C=O.SCC1CCC1 | +35.3 ± 0.6 | 68.4 ± 0.6 | loss of ketene |
| C=C(O)SCC1CCC1 | +20.9 ± 0.6 | 70.7 ± 0.6 | [1,3] hydrogen shift |
| C=CCCCSC(C)=O | -3.0 ± 0.6 | 79.2 ± 2.1 |  |

---

**CS(=O)CC(=O)SCC(F)F**

| product | reaction energy (kcal/mol) | barrier (kcal/mol) | kind |
|---|---|---|---|
| C[S+](O)/C=C(\[O-])SCC(F)F | +12.0 ± 0.8 | 43.5 ± 0.8 | [1,3] hydrogen shift |
| [CH2-][S+](C)OC(=O)SCC(F)F | +15.2 ± 0.8 | 50.6 ± 0.8 | [1,3] shift of a group |
| [CH2-][S+](O)CC(=O)SCC(F)F | +29.2 ± 0.8 | 52.4 ± 0.8 | [1,3] hydrogen shift |
| [CH2-][S+]1CC(O)(SCC(F)F)O1 | +36.6 ± 0.8 | 61.5 ± 0.8 |  |
| CS(=O)/C=C(\O)SCC(F)F | +10.1 ± 0.8 | 65.9 ± 0.8 | [1,3] hydrogen shift |

---

**CC(=O)OCC(=O)SCC(=O)O**

| product | reaction energy (kcal/mol) | barrier (kcal/mol) | kind |
|---|---|---|---|
| CC(=O)OCC(=O)SC=C(O)O | +20.8 ± 0.8 | 41.0 ± 0.8 |  |
| CC(=O)OC/C(O)=[S+]/C=C(/[O-])O | +41.1 ± 0.9 | 44.5 ± 0.8 | [1,4] hydrogen shift |
| CC(=O)OCC1(O)OC(=O)CS1 | +5.1 ± 0.8 | 50.4 ± 0.8 |  |
| CC1(O)OC=C(SCC(=O)O)O1 | +19.2 ± 0.8 | 52.7 ± 0.8 |  |
| CC(=O)OCC(=O)OC(=O)CS | +9.6 ± 0.8 | 54.1 ± 0.8 |  |
| CC(=O)O/C=C1/OC(O)(O)CS1 | +23.8 ± 0.8 | 58.2 ± 0.8 |  |
| CC(=O)O/C=C(/O)SCC(=O)O | +17.9 ± 0.8 | 71.6 ± 0.8 | [1,3] hydrogen shift |
| CSC(=O)COC(C)=O.O=C=O | -8.2 ± 0.8 | 74.2 ± 0.8 | loss of carbon dioxide |
| CC(=O)OCC(=O)SC=C=O.O | +36.8 ± 0.8 | 75.3 ± 0.8 | loss of water |
| C=C(O)OCC(=O)SCC(=O)O | +29.9 ± 0.8 | 77.7 ± 0.8 | [1,3] hydrogen shift |

---

**O=C(Cc1cccs1)SCc1ccc(Cl)cc1**

| product | reaction energy (kcal/mol) | barrier (kcal/mol) | kind |
|---|---|---|---|
| C=C1C=CC(Cl)=CC1OC(=S)Cc1cccs1 | +42.8 ± 1.2 | 59.1 ± 1.2 | [3,3] sigmatropic shift |